[R]CC(=N)OC[SiH3]: computed barriers for 5 substituents R (gas phase, no zero-point energy; products apart; closed-shell steps only; lowest routes found; ±0.6 kcal/mol)

R = trifluoromethyl: N=C(CC(F)(F)F)OC[SiH3] → CC(F)(F)F.N#COC[SiH3]

| R | barrier (kcal/mol) | reaction energy (kcal/mol) |
|---|---|---|
| phenyl | 104.2 | 29.2 |
| carboxy | 105.1 | 26.4 |
| ethyl | 105.7 | 28.4 |
| trifluoromethyl | 108.1 | 24.3 |
| dimethylamino | 109.5 | 30.3 |